Isomers, calculated energies in kJ/mol (gas phase, electronic energies; best shapes found; from a machine-learned potential)

isomer,energy
C#CCOC(=O)OCc1ccc(C#N)cc1,0
C=C=COC(=O)OCc1ccc(C#N)cc1,5 ± 5
C#CCOC(=O)OC1C=C(C#N)C=CC1=C,129 ± 5

isomer,energy
COC(=O)COC(=O)OC,0
COC(=O)O/C=C(/O)OC,133 ± 2
COC(=O)COC1(O)CO1,151 ± 2
COC(=O)OC1(OC)CO1,157 ± 2
COC1=COC(O)(OC)O1,180 ± 2

isomer,energy
NN1C=CCCC1=O,0
NN1C=CCC=C1O,103 ± 2
N/N=C/C=C\CC=O,120 ± 2
N=[N+]1[CH-]CCCC1=O,122 ± 2
N[N+]1=CCCC=C1[O-],141 ± 2
C=C/C=[N+](/N)C(=C)[O-],256 ± 2
[NH3+]N1[C-]=CCCC1=O,282 ± 2
N=N/C=C\CC[C]O,365 ± 2

isomer,energy
C=CC(=C)C(=N)N=N,0
N=N/C(N)=C1/C=CC1,14 ± 2
N=NC(=N)C1=CCC1,16 ± 2
N=N/C=N/C1=CCC1,49 ± 2

isomer,energy
CC1CC(=O)C(C)(C)O1,0
CC1(C)OCCCC1=O,18 ± 2
C=CCC(=O)C(C)(C)O,55 ± 2
C=C/C=C(\O)C(C)(C)O,79 ± 2

isomer,energy
C=C1C[SiH2]N/C1=C(/C)Br,0
C=C(Br)C1=C(C)C[SiH2]N1,13 ± 3
C=C1C[SiH2]N/C1=C(\C)Br,19 ± 3
C=C(Br)C(=N)C(=C)C[SiH3],159 ± 3
C=C(Br)[C-]1[NH2+][SiH2]CC1=C,226 ± 3

isomer,energy
C/C=C(/CO)SP,0
C/C=C(\CO)SP,3 ± 2
CCC(=S)COP,9 ± 2
CCC1(SP)CO1,44 ± 2

isomer,energy
CCC(C)C(=O)SC(C)C,0
CCOC(=S)C(C)C(C)C,54 ± 3
C/C=C(/OCC)SC(C)C,117 ± 3

isomer,energy
[NH3+][BH2-]CC=O,0
BCC(N)O,115 ± 1
[BH2-]=CC([NH3+])O,218 ± 1

isomer,energy
FCC[SiH2]Cl,0
FCC([SiH3])Cl,172 ± 1
FC([SiH3])CCl,185 ± 1